Lowest calculated barriers found (gas phase, electronic energies; products apart; ±0.7 kcal/mol)

C#CCC(O)(O)[Si](C)(C)C

| product | barrier (kcal/mol) | reaction energy (kcal/mol) |
|---|---|---|
| C=C=C.C[Si](C)(C)C(=O)O | 35.4 | -2.3 |
| C#CCC(=O)[Si](C)(C)C.O | 45.3 | 9.6 |
| C#C/C=C(/O)[Si](C)(C)C.O | 61.4 | 11.4 |
| C#CC.C[Si](C)(C)C(=O)O | 69.6 | -3.7 |
| C[Si](C)(C)C1(O)C/C1=C/O | 71.0 | 9.0 |
| C#CC(O)(CO)[Si](C)(C)C | 98.5 | 5.7 |